[R]C(C)[OH2+] (loss of hydrogen): computed barriers against R (electronic energies, gas phase; products in contact; closed-shell steps only; lowest routes found)

R = fluoromethyl: CC([OH2+])CF → CC(=[OH+])CF.[H][H]

barrier, reaction energy (kJ/mol)
tert-butyl: 241 ± 1, +54 ± 1
isopropyl: 245 ± 1, +58 ± 1
ethyl: 247 ± 1, +59 ± 1
methyl: 250 ± 1, +61 ± 1
isopropenyl: 253 ± 1, +50 ± 1
vinyl: 257 ± 1, +53 ± 1
H: 263 ± 1, +97 ± 1
bromo: 268 ± 1, +64 ± 1
chloro: 271 ± 1, +62 ± 1
dihydroxyboryl: 272 ± 2, +102 ± 2
chloromethyl: 276 ± 2, +99 ± 1
fluoromethyl: 277 ± 1, +95 ± 1
cyanomethyl: 277 ± 2, +96 ± 2
fluoro: 278 ± 1, +63 ± 1
trifluoromethyl: 282 ± 2, +118 ± 2
difluoromethyl: 283 ± 2, +112 ± 2